Computed barriers and reaction energies (gas phase, no zero-point energy; products apart; closed-shell steps only; machine-learned potential)

C=NC(ON)/[CH:1]=C(\Cl)C#C[CH3:2]>>C=NC(ON)[CH2:1]C(Cl)=C=C=[CH2:2]
broken C2–H3; formed C1–H3
Ea = 75.7 ± 0.8 kcal/mol, ΔE 9.2 ± 0.8 kcal/mol

* * *

COOC1=C(F)[CH2:1][CH:2](O)[O:3][O:4]1>>COOC(C(F)=[CH2:1])=[O:4].O[CH:2]=[O:3]
broken C1–C2, O3–O4
Ea = 4.9 ± 0.8 kcal/mol, ΔE -72.9 ± 0.8 kcal/mol

C[O:1][O:2]C1=[C:3](F)CC(O)OO1>>C[O:1][C@:3]1(F)C[C@@H](O)OOC1=[O:2]
broken O1–O2; formed O1–C3
Ea = 6.8 ± 0.8 kcal/mol, ΔE -85.9 ± 0.8 kcal/mol

* * *

CN(N)C(C)(C)N[CH2:3][CH:1](C)[OH:2]>>CN(N)C(C)(C)N[CH3:3].C[CH:1]=[O:2]
broken C1–C3, O2–H4; formed C3–H4
Ea = 93.2 ± 0.8 kcal/mol, ΔE 15.7 ± 0.8 kcal/mol

* * *

Fc1ccc(CC[CH:1]2[CH2:2][CH2:3]2)cc1>>Fc1ccc(CC/[CH:1]=[CH:3]/[CH3:2])cc1
broken C1–C2, C3–H4; formed C2–H4
Ea = 71.1 ± 2.2 kcal/mol, ΔE -7.5 ± 0.8 kcal/mol

Fc1ccc(CC[CH:1]2[CH2:2][CH2:3]2)cc1>>Fc1ccc(CC[C:1](=[CH2:2])[CH3:3])cc1
broken C1–H4, C2–C3; formed C3–H4
Ea = 71.3 ± 2.2 kcal/mol, ΔE -8.4 ± 0.8 kcal/mol

Fc1ccc(CC[CH:1]2[CH2:2][CH2:3]2)cc1>>Fc1ccc(CC[CH2:1][CH:2]=[CH2:3])cc1
broken C1–C3, C2–H4; formed C1–H4
Ea = 71.9 ± 2.2 kcal/mol, ΔE -5.2 ± 0.8 kcal/mol

* * *

OCC=[C:4]=C=[N:3][CH2:2][CH3:1]>>OC/C=[CH:4]/C#[N:3].[CH2:1]=[CH2:2]
broken C1–H5, C2–N3; formed C4–H5
Ea = 35.1 ± 0.6 kcal/mol, ΔE -17.0 ± 0.6 kcal/mol

CC[N:1]=[C:2]=C=CC[OH:3]>>CC[NH:1][C:2]1=C=CC[O:3]1
broken O3–H4; formed N1–H4, C2–O3
Ea = 59.4 ± 0.6 kcal/mol, ΔE -3.4 ± 0.6 kcal/mol

C[CH2:1]N=C=C=[CH:2]CO>>C/[CH:1]=N/C#C[CH2:2]CO
broken C1–H3; formed C2–H3
Ea = 69.7 ± 0.6 kcal/mol, ΔE -9.1 ± 0.6 kcal/mol

* * *

O=[N+:3]([O:2][CH2:1]CBr)[O-:4]>>BrC[CH:1]=[O:2].O=[N:3][OH:4]
broken C1–H5, O2–N3; formed O4–H5
Ea = 45.7 ± 0.5 kcal/mol, ΔE -17.6 ± 0.5 kcal/mol

[O-][N+]([O:3][CH2:1][CH2:2]Br)=[O:4]>>Br[CH:2]=[CH2:1].[O-][N+](=[O:3])[OH:4]
broken C1–O3, C2–H5; formed O4–H5
Ea = 52.1 ± 0.5 kcal/mol, ΔE 17.5 ± 0.5 kcal/mol

O=[N+]([O-])O[CH2:1][CH2:2][Br:3]>>O=[N+]([O-])O[CH:1]=[CH2:2].[BrH:3]
broken C1–H4, C2–Br3; formed Br3–H4
Ea = 65.1 ± 0.5 kcal/mol, ΔE 21.0 ± 0.5 kcal/mol

O=[N+:1](OCC[Br:3])[O-:2]>>O=[N:1]OCC[Br+:3][O-:2]
broken N1–O2; formed O2–Br3
Ea = 82.1 ± 0.7 kcal/mol, ΔE 53.6 ± 0.5 kcal/mol

* * *

C[C:1](CCCc1c[cH:4]cc[cH:3]1)=[CH2:2]>>C[C@@:1]12CCCC3=C[C@@H:4]1C=C[C@H:3]3[CH2:2]2
formed C1–C4, C2–C3
Ea = 61.1 ± 0.6 kcal/mol, ΔE 36.8 ± 0.5 kcal/mol

c1cc[cH:4][c:3](CCCC([CH3:1])=[CH2:2])c1>>C1=C[C@H:3]2CCCC(=[CH2:1])[CH2:2][C@@H:4]2C=C1
broken C1–H5; formed C2–C4, C3–H5
Ea = 66.1 ± 0.6 kcal/mol, ΔE 20.8 ± 0.5 kcal/mol

CC(CCC[c:2]1cccc[cH:3]1)=[CH2:1]>>CC1=[CH:1][C@H:3]2C=CC=C[C@@H:2]2CCC1
broken C1–H4; formed C1–C3, C2–H4
Ea = 117.5 ± 0.5 kcal/mol, ΔE 18.7 ± 0.5 kcal/mol

* * *

C(C[CH:2]=[CH2:3])S[CH3:1]>>C1C[CH:2]([CH3:3])[CH2:1]S1
broken C1–H4; formed C1–C2, C3–H4
Ea = 67.0 ± 2.0 kcal/mol, ΔE -21.6 ± 0.4 kcal/mol

C=C[CH2:3][CH2:2][S:1]C>>C=C[CH:3]=[CH2:2].C[SH:1]
broken S1–C2, C3–H4; formed S1–H4
Ea = 69.2 ± 0.6 kcal/mol, ΔE 19.2 ± 0.4 kcal/mol

C[S:1][CH2:2]C[CH:3]=[CH2:4]>>C[S:1][CH2:4][CH:3]1C[CH2:2]1
broken S1–C2; formed S1–C4, C2–C3
Ea = 74.7 ± 0.5 kcal/mol, ΔE 5.3 ± 0.4 kcal/mol

CS[CH2:1]C[CH:2]=[CH2:3]>>CS[C@H:1]1C[C@@H:2]1[CH3:3]
broken C1–H4; formed C1–C2, C3–H4
Ea = 78.1 ± 2.0 kcal/mol, ΔE 3.3 ± 0.4 kcal/mol

C(C[CH:2]=[CH2:3])S[CH3:1]>>C1C[CH2:2][CH2:3][CH2:1]S1
broken C1–H4; formed C1–C3, C2–H4
Ea = 95.0 ± 0.4 kcal/mol, ΔE -22.3 ± 0.4 kcal/mol

CSC[CH2:1][CH:2]=[CH2:3]>>CSC[CH3:1].[CH:2]#[CH:3]
broken C1–C2, C3–H4; formed C1–H4
Ea = 114.9 ± 0.4 kcal/mol, ΔE 37.6 ± 0.4 kcal/mol

* * *

C=N[C@@H]1CC[C@H:1](C)[O:2][CH2:3]1>>C=NC(CC[CH2:1]C)[CH:3]=[O:2]
broken C1–O2, C3–H4; formed C1–H4
Ea = 90.5 ± 2.1 kcal/mol, ΔE 4.6 ± 0.6 kcal/mol

C=N[C@@H]1CC[C@H:1](C)[O:2][CH2:3]1>>C=NC(CC[C:1](C)=[O:2])[CH3:3]
broken C1–H4, O2–C3; formed C3–H4
Ea = 91.4 ± 2.1 kcal/mol, ΔE -5.9 ± 0.6 kcal/mol

C=[N:1][C@@H:2]1CC[C@H](C)[O:3][CH2:4]1>>C=[N:1][CH2:4][C@@H:2]1CC[C@H](C)[O:3]1
broken N1–C2, O3–C4; formed N1–C4, C2–O3
Ea = 96.3 ± 0.7 kcal/mol, ΔE 0.5 ± 0.6 kcal/mol

C[C@@H]1OC[C@H]([N:2]=[CH2:1])C[CH2:3]1>>C[C@@H]1OC[C@H]2C[C@@H:3]1[CH2:1][NH:2]2
broken C3–H4; formed C1–C3, N2–H4
Ea = 108.4 ± 0.6 kcal/mol, ΔE -10.6 ± 0.6 kcal/mol

C[C@@H]1OC[C@H:2](N=[CH2:1])[CH2:3][CH2:4]1>>CC(OC/[CH:2]=N/[CH3:1])[CH:4]=[CH2:3]
broken C2–C3, C4–H5; formed C1–H5
Ea = 113.9 ± 0.7 kcal/mol, ΔE 20.6 ± 0.6 kcal/mol

* * *

CC[C@@H:1]1C[C@@:2]1(N)[CH2:3]Br>>CC[CH2:1]C/[C:2](N)=[CH:3]/Br
broken C1–C2, C3–H4; formed C1–H4
Ea = 63.3 ± 0.6 kcal/mol, ΔE -8.8 ± 0.6 kcal/mol

CC[C@@H:1]1[CH2:2][C@@:3]1(N)CBr>>CC[C:1](=[CH2:2])[CH:3](N)CBr
broken C1–H4, C2–C3; formed C3–H4
Ea = 63.9 ± 0.6 kcal/mol, ΔE -3.1 ± 0.6 kcal/mol

CC[C@@H:1]1[CH2:2][C@@:3]1(N)CBr>>CC/[C:1]([CH3:2])=[C:3](\N)CBr
broken C1–H4, C2–C3; formed C2–H4
Ea = 66.9 ± 2.1 kcal/mol, ΔE -9.2 ± 0.6 kcal/mol

CC[C@@H]1C[C@@]1([NH2:1])[CH2:2]Br>>CC[C@@H]1C[C@@]1([NH3+:1])[CH-:2]Br
broken C2–H3; formed N1–H3
Ea = 70.4 ± 0.6 kcal/mol, ΔE 65.9 ± 0.6 kcal/mol

CC[C@H]1[C@@](CBr)([NH2:2])[CH2:1]1>>CC[C@H]1[C@@](CBr)([NH3+:2])[CH-:1]1
broken C1–H3; formed N2–H3
Ea = 73.2 ± 0.6 kcal/mol, ΔE 70.2 ± 0.6 kcal/mol

* * *

CS[CH2:1][CH:2](C(=N)C(C)=O)[F:3]>>CS/[CH:1]=[CH:2]/C(=N)C(C)=O.[FH:3]
broken C1–H4, C2–F3; formed F3–H4
Ea = 66.6 ± 0.7 kcal/mol, ΔE 11.2 ± 0.7 kcal/mol

CS[CH2:1][CH:2](C(=N)C(C)=O)[F:3]>>CS/[CH:1]=[CH:2]\C(=N)C(C)=O.[FH:3]
broken C1–H4, C2–F3; formed F3–H4
Ea = 71.2 ± 0.7 kcal/mol, ΔE 11.0 ± 0.7 kcal/mol

CSC[CH:1](F)C(C(C)=O)=[NH:2]>>CSC/[C:1](F)=C(/C(C)=O)[NH2:2]
broken C1–H3; formed N2–H3
Ea = 72.4 ± 0.7 kcal/mol, ΔE 0.6 ± 0.7 kcal/mol

CSCC(F)C(=N)C([CH3:1])=[O:2]>>CSCC(F)C(=N)C(=[CH2:1])[OH:2]
broken C1–H3; formed O2–H3
Ea = 73.5 ± 0.7 kcal/mol, ΔE 7.0 ± 0.7 kcal/mol

CC(=O)C(=N)[CH:3](F)[CH2:2][S:1]C>>CC(=O)C(=N)[C:3](F)=[CH2:2].C[SH:1]
broken S1–C2, C3–H4; formed S1–H4
Ea = 74.4 ± 0.7 kcal/mol, ΔE 23.5 ± 0.7 kcal/mol

* * *

C1=N[C@@H:1]2CC[Si@H:2]12>>C1=[SiH:2]CC[CH:1]=N1
broken C1–Si2
Ea = 33.0 ± 0.4 kcal/mol, ΔE -1.9 ± 0.4 kcal/mol